Computed reactant, transition state and product (gas phase, no zero-point energy; machine-learned potential, ±0.02 eV)

C[C@]1(N)[C@@H](N)CO[C@@H]1S → C[C@@](N)(C=S)[C@@H](N)CO

Start (Å)
C -1.591 -0.435 -0.971
C -0.207 0.022 -0.539
N 0.836 -0.302 -1.507
C 0.224 -0.563 0.816
N 0.660 -1.952 0.721
C 1.354 0.376 1.210
O 1.045 1.641 0.626
C -0.062 1.519 -0.232
S -1.586 2.192 0.545
H -1.891 0.059 -1.896
H -2.352 -0.231 -0.217
H -1.567 -1.510 -1.156
H 0.519 -0.110 -2.447
H 1.040 -1.293 -1.434
H -0.609 -0.434 1.512
H 1.387 -2.147 1.395
H -0.103 -2.583 0.923
H 2.299 0.017 0.798
H 1.443 0.499 2.289
H 0.139 2.099 -1.129
H -1.031 3.376 0.817

Saddle point (Å), 1.47 eV above the start
C -1.573 -0.533 -1.061
C -0.243 0.028 -0.587
N 0.886 -0.291 -1.458
C 0.128 -0.450 0.827
N 0.596 -1.832 0.842
C 1.230 0.516 1.217
O 0.847 1.793 0.638
C -0.262 1.545 -0.420
S -1.591 2.344 0.468
H -1.815 -0.150 -2.053
H -2.379 -0.257 -0.384
H -1.503 -1.620 -1.130
H 0.646 -0.105 -2.424
H 1.091 -1.280 -1.370
H -0.741 -0.282 1.468
H 1.258 -1.981 1.592
H -0.175 -2.464 1.009
H 2.178 0.228 0.772
H 1.332 0.668 2.289
H 0.078 2.064 -1.313
H -0.039 2.301 1.204

Product (Å), 0.46 eV from the start
C -1.614 -0.713 -0.923
C -0.348 0.103 -0.634
N 0.731 -0.174 -1.577
C 0.162 -0.241 0.789
N 0.433 -1.676 0.864
C 1.459 0.473 1.148
O 1.386 1.879 1.047
C -0.664 1.581 -0.701
S -1.966 2.296 -0.057
H -2.028 -0.423 -1.889
H -2.379 -0.538 -0.167
H -1.367 -1.772 -0.964
H 0.387 -0.116 -2.527
H 1.036 -1.131 -1.429
H -0.625 0.082 1.484
H 1.018 -1.880 1.663
H -0.421 -2.203 0.988
H 2.241 0.160 0.461
H 1.747 0.171 2.162
H 0.076 2.169 -1.238
H 0.686 2.193 1.626

Bond lengths, start to saddle to product (Å; atoms in order): O7-C8 1.41, 1.55, 2.71; S9-H21 1.34, 1.72, 3.14; O7-H21 2.71, 1.17, 0.96


CC1=CCOC(=C=O)/C1=C\O → CC1=CCOC(C=O)=C1C=O ([1,5] hydrogen shift)

Start (Å)
C -0.613 2.177 -0.648
C -0.595 0.705 -0.369
C -1.682 -0.065 -0.535
C -1.680 -1.549 -0.333
O -0.363 -2.106 -0.353
C 0.496 -1.347 0.425
C 0.972 -1.892 1.538
O 1.484 -2.377 2.468
C 0.644 0.073 0.092
C 1.816 0.727 0.181
O 3.002 0.180 0.538
H 0.098 2.436 -1.433
H -1.604 2.489 -0.971
H -0.344 2.747 0.241
H -2.620 0.382 -0.841
H -2.170 -1.815 0.611
H -2.211 -2.047 -1.143
H 1.905 1.783 -0.024
H 2.914 -0.780 0.544

Saddle point (Å), 0.95 eV above the start
C -2.093 -0.558 -1.139
C -0.897 0.178 -0.621
C -0.632 1.456 -0.916
C 0.622 2.084 -0.400
O 0.945 1.621 0.930
C 0.807 0.313 1.152
C 1.817 -0.281 2.012
O 2.264 -0.044 3.094
C 0.019 -0.497 0.305
C 0.262 -1.861 0.286
O 1.103 -2.434 1.087
H -2.711 0.099 -1.746
H -1.793 -1.404 -1.759
H -2.695 -0.951 -0.320
H -1.291 2.044 -1.541
H 1.480 1.853 -1.038
H 0.537 3.163 -0.306
H -0.147 -2.477 -0.510
H 1.833 -1.572 1.423

Product (Å), -0.73 eV from the start
C -2.015 -0.571 -1.216
C -0.811 0.154 -0.690
C -0.601 1.458 -0.917
C 0.652 2.080 -0.394
O 0.984 1.548 0.898
C 0.955 0.217 0.976
C 1.703 -0.303 2.161
O 2.421 0.416 2.815
C 0.168 -0.544 0.155
C 0.209 -2.012 0.207
O 1.147 -2.669 0.610
H -2.669 0.127 -1.732
H -1.729 -1.352 -1.922
H -2.581 -1.044 -0.414
H -1.301 2.057 -1.484
H 1.502 1.892 -1.059
H 0.554 3.150 -0.244
H -0.694 -2.519 -0.167
H 1.536 -1.354 2.411

Changing bonds at start, saddle and product (Å; atoms numbered as listed): O11-H19 0.96, 1.18, 2.26; C7-H19 2.45, 1.42, 1.09


CC(C)(Br)PC=N → Br.C=C(C)PC=N (loss of hydrogen bromide)

Start (Å)
C -0.053 -1.490 -0.412
C -0.447 -0.281 0.421
C -0.562 -0.633 1.897
Br -2.239 0.299 -0.181
P 0.821 1.067 0.231
C 0.643 1.485 -1.553
N 1.633 1.616 -2.345
H 0.932 -1.838 -0.096
H -0.014 -1.255 -1.473
H -0.770 -2.294 -0.261
H -0.855 0.232 2.490
H -1.305 -1.417 2.039
H 0.403 -0.994 2.256
H 0.016 2.113 0.736
H -0.356 1.620 -1.962
H 2.513 1.462 -1.849

Saddle point (Å), 1.88 eV above the start
C 0.526 -1.542 -0.255
C 0.268 -0.386 0.638
C -0.455 -0.604 1.853
Br -2.663 0.089 -0.314
P 0.869 1.209 0.205
C 0.261 1.460 -1.536
N 1.000 1.768 -2.516
H 1.233 -2.218 0.233
H 0.907 -1.257 -1.232
H -0.419 -2.076 -0.379
H -0.384 0.176 2.603
H -1.505 -0.468 1.345
H -0.413 -1.615 2.246
H -0.027 1.989 0.956
H -0.818 1.309 -1.648
H 1.981 1.861 -2.256

Product (Å), 0.77 eV from the start
C 0.647 -1.564 -0.203
C 0.320 -0.449 0.749
C -0.436 -0.636 1.838
Br -3.266 0.082 -0.502
P 1.141 1.148 0.404
C 0.443 1.491 -1.272
N 1.162 1.679 -2.306
H 1.727 -1.702 -0.279
H 0.283 -1.336 -1.206
H 0.196 -2.498 0.124
H -0.665 0.170 2.522
H -2.129 -0.177 0.317
H -0.821 -1.619 2.082
H 0.244 1.956 1.136
H -0.639 1.518 -1.399
H 2.154 1.632 -2.065

Changing bonds at start, saddle and product (Å; atoms numbered as listed): C2-Br4 1.98, 3.12, 3.84; C3-H12 1.09, 1.17, 2.32; Br4-H12 2.96, 2.10, 1.43